Loss of acetaldehyde, calculated reaction energy (gas phase, electronic energies; relative to separate molecules; products apart, ions in contact; closed-shell steps only; ±3 kJ/mol)

reaction energy in kJ/mol
- C/N=C/C(N)N.CC(O)SCl → C/[NH+]=C/C(N)N.CC=O.[S-]Cl: 30
- C[C@@H](BN)NO[C@@H](C)O → CC(BN)NO.CC=O: 76
- CC1NC(=O)CO1 → CC=O.N=C1CO1: 249
- C[C@@H](O)C[C@@H](BO)C#N → CC(BO)C#N.CC=O: 58
- C=C(CSC)CN1OC1C → C=C(C=N)CSC.CC=O: -124
- C[C@@H](O)[C@@H](P)CP → CC=O.PCCP: 56